Computed reactions and their energies (gas phase, electronic energies; products apart; ±0.03 eV)

Reactant: C[C@]1(Br)CCC(=O)[C@]12CO2
Product: Br.C=C1CCC(=O)C12CO2
Reaction energy: 0.98 eV

Reactant: C[C@]1(Br)CCC(=O)[C@]12CO2
Product: C[C@](Br)(CC=C=O)[C@@H]1CO1
Reaction energy: 0.96 eV